Isomers, calculated energies in kJ/mol (gas phase, electronic energies; best shapes found; machine-learned potential)

CC(C)/N=C(/C#N)CN=C=N  0
C=NC(=N)/N=C\[C]N=C(C)C  178 ± 3
C=NC(=N)N=C=C=NC(C)C  195 ± 3

CC[C@H]1SC[C@H](O)N[C@H]1N  0
CCCSCC(O)/N=C\N  28 ± 3
CCCSC/C=N/C(N)O  67 ± 3
CCCSCC(O)N[C]N  145 ± 3

B/C(CC)=C(\C)O  0
BC(CC)C(C)=O  4 ± 2
BCC/C=C(/C)O  50 ± 2
CC[C@H]1B[C@]1(C)O  132 ± 2

CC1(C[SiH3])CC=CN1  0
C/C(=C\[SiH3])CCC=N  44 ± 2
CC(/C=C\C=N)C[SiH3]  45 ± 2
C=C(C[SiH3])CCC=N  48 ± 2

C#CC#C/C=P\Cl  0
C#CC#C/C=P/Cl  4 ± 2
C#CC(C#C)=PCl  26 ± 2
C#CC1=P2(Cl)C=C12  156 ± 2
ClP1#CC2=CC2=C1  248 ± 2

NC1=CCn2c1csc2=O  0
N#CCCn1ccsc1=O  1 ± 3
N=C1CCn2c1csc2=O  2 ± 3
CCn1c(C#N)csc1=O  4 ± 3
[NH-]C1=CCN2C(=O)[S+]=CC12  263 ± 9
[NH-]C1=CC[NH+]2C(=O)SC=C12  325 ± 3